Calculated relative energies of isomers, kcal/mol (electronic energies, gas phase; best shapes found; from a machine-learned potential, ±0.5 kcal/mol)

C=C(CC)C(=O)O < O=C(O)C1CCC1 < OC1=CCCCO1 < O[C@]12CCC[C@H]1O2 < CCCC1OC1=O < OC(O)=C1CCC1
0, 6, 15, 23, 28, 35